Easiest reactions found, calculated (gas phase, no zero-point energy; products apart; machine-learned potential, ±0.03 eV)

Reactant: C=C(OC)OC(Cl)CO
Product: COC(C)=O.O/C=C\Cl
Barrier: 2.03 eV
Reaction energy: -0.60 eV

Reactant: C=C(OC)OC(Cl)CO
Product: CO[C@@]1(C)OC[C@H](Cl)O1
Barrier: 2.05 eV
Reaction energy: -0.84 eV

Reactant: C=C(OC)OC(Cl)CO
Product: C=C(OC)OCC=O.Cl
Barrier: 2.46 eV
Reaction energy: 0.59 eV

Reactant: C=C(OC)OC(Cl)CO
Product: C=C(OC)O/C=C/O.Cl
Barrier: 2.49 eV
Reaction energy: 1.02 eV

Reactant: C=C(OC)OC(Cl)CO
Product: C=C(O)OC.O/C=C\Cl
Barrier: 3.22 eV
Reaction energy: 0.53 eV

Reactant: C=C(OC)OC(Cl)CO
Product: C=C(Cl)OC(=C)OC.O
Barrier: 3.45 eV
Reaction energy: 0.69 eV

Reactant: C=C(OC)OC(Cl)CO
Product: CO[C]COCC(O)Cl
Barrier: 4.17 eV
Reaction energy: 2.17 eV